Substitution at carbon, calculated reaction energy and barrier (gas phase, no zero-point energy; relative to separate molecules; products apart, ions in contact; closed-shell steps only; from a machine-learned potential)

(reaction energy, barrier; kJ/mol)
- C[Si](C)(Cl)C[N+](=O)[O-].[CH2-][S+](C)C → C=[S+]C.CON([O-])C[Si](C)(C)Cl: 39 ± 9, 183 ± 9
- CS.N#CCC(=O)N=[N+]=[N-] → CN=[N+]=NC(=O)CC#N.[SH-]: 267 ± 9, 320 ± 9
- CON1CC1F.NC(=S)Cl → CO[N+]1(C(N)=S)CC1F.[Cl-]: 44 ± 3, 119 ± 3
- C=[N+]=[N-].CC(C)CC(=O)N=[N+]=[N-] → C=N/N=N\C(=O)CC(C)C.N#N: -177 ± 4, 131 ± 4